Loss of methane, calculated reaction energy (gas phase, no zero-point energy; products apart; closed-shell steps only; machine-learned potential, ±0.6 kcal/mol)

reaction energy in kcal/mol
C=N[C@]1(C)C[C@H](F)C=N1 → C.C=NC1=NC=C(F)C1: 20
CS[C@H]1[C@@H]([C@H](C)O)C[C@@H]1Cl → C.CS[C@@H]1[C@@H](Cl)C[C@@H]1C=O: 15
CC/C(C)=C(\Cl)C(C)O → C.C=C(CC)/C(Cl)=C\O: 21
COC/C(S)=C\SC → C.CO/C=C(\S)C=S: 9
C=C(C)/C(S)=C/CC → C.C=CC(=S)C(=C)C: 18
B[C@]1(C)N=CC[C@@H]1C → BC1=NC=CC1C.C: 14
C[SiH2]C#CC(C)O → C.CC(O)=C=C=[SiH2]: 50
COC(C)(N)/N=C(\N)N(C)C → C.COC(=N)/N=C(\N)N(C)C: 3
C=C(C#N)[C@H](N)[C@H](C)O → C.C=C(C#N)C(N)C=O: 14
C=C(COC(C)O)OC → C.C=C(COC=O)OC: 0
CCC(CF)(OC)C(C)C → C.CC(C)C(=O)C(C)CF: -9
CCCCN(C)C(C)O → C.CCCCN(C)C=O: -7
COCC(F)N=C=C=O → C.O=C=C=NC(F)C=O: 4